Calculated reactions, lowest barriers found (electronic energies, gas phase; products apart; ±0.6 kcal/mol)

From O=C=C(Cc1ccco1)c1ccco1
- O=C1[C@H]2C=C[C@@]3(C[C@@]13c1ccco1)O2: activation energy 50.4 kcal/mol, ΔE = 41.5 kcal/mol
- O=C1C2=C3OC=C[C@H]3[C@@]3(C2)OC=C[C@@H]13: activation energy 88.7 kcal/mol, ΔE = 61.3 kcal/mol

* * *

From CS(=O)CC(S)=C=O
- C=C(S)C(=O)OSC: activation energy 19.0 kcal/mol, ΔE = -17.8 kcal/mol
- [CH2-][S+]1CC(S)C(=O)O1: activation energy 42.1 kcal/mol, ΔE = -3.9 kcal/mol
- C=C(S)C=O.C=S=O: activation energy 45.7 kcal/mol, ΔE = 12.2 kcal/mol
- C[S+](O)/C=C(/S)[C-]=O: activation energy 48.8 kcal/mol, ΔE = 25.7 kcal/mol
- [CH2-][S+](O)CC(S)=C=O: activation energy 51.1 kcal/mol, ΔE = 28.4 kcal/mol
- C[SH+]/C=C(/S)C(=O)[O-]: activation energy 55.9 kcal/mol, ΔE = -3.7 kcal/mol
- CS/C=C(/S)C(=O)O: activation energy 62.5 kcal/mol, ΔE = -38.5 kcal/mol